Isomers by computed energy, kcal/mol (gas phase, electronic energies; best shapes found; from a machine-learned potential)

C#CC1=COCC1  0.0
C#C/C(C=O)=C/C  0.8 ± 0.3
C#CC1(C=O)CC1  6.8 ± 0.3
C#C[C@H]1[C@H]2CO[C@@H]12  38.0 ± 0.3
C=C=C1[C]OCC1  38.5 ± 0.3

CCCOC(=O)C(C)C(C)=O  0.0
C=CC(C)(O)C(=O)OCCC  13.5 ± 0.4
C=CC(C)(O)C(=O)CCCO  24.2 ± 0.4
C=C[C@]1(C)O[C@@]1(O)OCCC  44.2 ± 0.4

CC/C(S)=C1\C=NC1=S  0.0
CCC(=S)C1=CNC1=S  0.2 ± 0.6
C/C=C(/S)C1=CNC1=S  5.6 ± 0.6
S=C1NC=C1C1(S)CC1  15.9 ± 0.7
SC1=NC=C1C1(S)CC1  42.7 ± 0.6

CC(=O)S[C@H]1CCC[C@H](C)O1  0.0
CCCCCC(=O)SC(C)=O  2.2 ± 0.8
CC(=O)S/C=C\CCC(C)O  12.8 ± 0.8
C=CCCCC(O)SC(C)=O  14.0 ± 0.8
C=COC(CCC)SC(C)=O  21.5 ± 0.8

CC(C=O)(CN)CN  0.0
CC(C=N)(CN)CO  5.1 ± 0.6
C[C@]1(CN)CN[C@@H]1O  12.7 ± 0.6

CN(O)C(/C=P/N)C1CC1  0.0
CN1O[C@H](PN)[C@@H]1C1CC1  11.0 ± 0.7
CN([O-])C(C=[PH]=[NH2+])C1CC1  30.1 ± 0.7

CC(=O)C(=O)C1(O)COCN1  0.0
C=NC(O)(CO)C(=O)C(C)=O  6.7 ± 0.8
CC(=C=O)OC/N=C(\O)CO  25.7 ± 0.8
C=[NH+]C(O)(CO)C(=O)C(=C)[O-]  43.7 ± 0.8

C=C(O)[C@H]1OC=C[C@H]1[SiH2]Br  0.0
O=C1C[C@H]2C[C@@]([SiH3])(Br)[C@@H]1O2  15.6 ± 0.7
CC(=O)[C@H]1OC=C[C@@]1([SiH3])Br  22.4 ± 0.7
C=C1O[C@H]2C[C@@]([SiH3])(Br)[C@@H]1O2  29.9 ± 0.7
C=C(O)[C@H]1OC=C[C@@]1([SiH3])Br  34.1 ± 0.7
C/C(O)=C/O/C=C\C(=[SiH2])Br  69.1 ± 0.7

O=C([O-])/C(O)=[NH+]/Cl  0.0
NOC(=O)C(=O)Cl  9.6 ± 0.5
O=C1ONC1(O)Cl  21.2 ± 0.5

CP1CCCOC1(N)C#N  0.0
CP(CCCO)C(=N)C#N  12.5 ± 0.7
C=CCP(C)C(N)(O)C#N  13.7 ± 0.7
CP1CC[C@H]2O[C@]1(N)C2=N  17.9 ± 0.7
CP(CCC=O)C(N)=C=N  29.2 ± 0.7
C/P=C\CCOC(N)=C=N  57.5 ± 0.7
C=PCCCOC(N)=C=N  59.7 ± 0.7